Computed activation energies (gas phase, electronic energies; relative to separate molecules; from a machine-learned potential, ±0.8 kcal/mol)

reaction, barrier (kcal/mol)
C=C([SiH3])C#N.O=C1CC=CP1 -> C[C@@]([SiH3])(C#N)[C@H]1C=PC(=O)C1 | 19.3
C=C([SiH3])C#N.O=C1CC=CP1 -> N#C[C@@H]([SiH3])C[C@H]1C=CC(=O)P1 | 29.3
C=C([SiH3])C#N.O=C1CC=CP1 -> O=C1C[C@@H]2CC([SiH3])=C=N[C@@H]2P1 | 32.8
C=C([SiH3])C#N.O=C1CC=CP1 -> O=C1C[C@@H]2N=C=C([SiH3])C[C@@H]2P1 | 33.9
C=C([SiH3])C#N.O=C1CC=CP1 -> [SiH3]C1=C=NC2(CC=CP2)OC1 | 36.7